Calculated relative energies of isomers, kcal/mol (gas phase, electronic energies; best shapes found; ±0.6 kcal/mol)

C[C@H]1C=C[C@H](F)[C@]1(C)C=O  0
CC1=C[C@@H]2OC[C@@]1(C)[C@H]2F  6
C[C@H]1[C@@H]2C[C@H](F)[C@@]1(C=O)C2  10
CC1=C[C@@H]2[C@H](O)[C@@]1(C)[C@H]2F  22

C=C(C)CC(=O)CCl  0
CC1=C(CCl)OCC1  0
CC(=C=O)CCCCl  4
CC1(C(=O)CCl)CC1  5
CC1(/C(O)=C\Cl)CC1  18

C/C=C(\SC(C)=O)C(C)C  0
CC(=O)C(C)C(=S)C(C)C  3
C/C=C(\OC(C)=S)C(C)C  12

CC/C=C1\C(=O)CC1C  0
C[C@H]1C[C@@H]2OCCC=C12  11
C=C/C(=C\C)C(=C)OC  19
C=CC1=C(OC)CC1C  21